Isomers, calculated energies in kJ/mol (electronic energies, gas phase; best shapes found; ±2 kJ/mol)

C=C(N)NCC(=O)Cl < N=C1COC(Cl)CN1 < NC1=COC(Cl)CN1 < N#CCOC(Cl)CN < COC(Cl)CNC#N < [NH-]C1=COC(Cl)C[NH2+]1 < N=C1CO[C-](Cl)C[NH2+]1 < [CH2-][OH+]C(Cl)CN=C=N
0, 7, 31, 39, 56, 221, 333, 433